[R]COC(C)=O with methanethiol: computed barriers against R (electronic energies, gas phase; relative to separate molecules; closed-shell steps only; lowest routes found; from a machine-learned potential, ±0.6 kcal/mol)

R = trimethylsilyl: CC(=O)OC[Si](C)(C)C.CS → C.CSC(=O)OC[Si](C)(C)C

barrier, kcal/mol
CC(=O)OCCF.CS → C.CSC(=O)OCCF: 80
COC(C)=O.CS → C.COC(=O)SC: 79
CC(=O)OC[Si](C)(C)C.CS → C.CSC(=O)OC[Si](C)(C)C: 79
CCCOC(C)=O.CS → C.CCCOC(=O)SC: 82
CC(=O)OCB(O)O.CS → C.CSC(=O)OCB(O)O: 87